[R]CS(=O)[O-] ([1,3] hydrogen shift): calculated barriers for 38 substituents R (electronic energies, gas phase; lowest routes found; machine-learned potential)

R = propynyl: CC#CCS(=O)[O-] → C[C-]=C=CS(=O)O

barrier, reaction energy (eV)
R = formyl, 1.55 ± 0.02, 0.66 ± 0.02
R = cyano, 1.60 ± 0.02, 0.98 ± 0.02
R = methoxycarbonyl, 1.64 ± 0.02, 0.84 ± 0.02
R = acetyl, 1.67 ± 0.02, 0.84 ± 0.02
R = ethynyl, 1.69 ± 0.02, 1.12 ± 0.02
R = trimethylsilyl, 1.70 ± 0.02, 1.08 ± 0.02
R = silyl, 1.72 ± 0.02, 1.08 ± 0.02
R = 4-cyanophenyl, 1.72 ± 0.04, 0.90 ± 0.04
R = methylsulfonyl, 1.72 ± 0.03, 0.84 ± 0.02
R = propynyl, 1.73 ± 0.02, 1.20 ± 0.02
R = 2-thienyl, 1.74 ± 0.03, 1.23 ± 0.03
R = 2-furyl, 1.74 ± 0.03, 1.25 ± 0.03
R = carbamoyl, 1.74 ± 0.02, 1.07 ± 0.02
R = methylthio, 1.75 ± 0.02, 1.31 ± 0.02
R = 4-fluorophenyl, 1.80 ± 0.03, 1.24 ± 0.03
R = phenyl, 1.80 ± 0.03, 1.17 ± 0.03
R = difluoromethyl, 1.81 ± 0.02, 1.30 ± 0.02
R = 4-methylphenyl, 1.81 ± 0.03, 1.23 ± 0.03
R = methoxymethyl, 1.82 ± 0.02, 1.39 ± 0.02
R = bromo, 1.82 ± 0.02, 1.51 ± 0.02
R = trifluoromethoxy, 1.85 ± 0.03, 1.55 ± 0.03
R = chloro, 1.86 ± 0.02, 1.57 ± 0.02
R = mercapto, 1.88 ± 0.02, 1.44 ± 0.02
R = dimethylamino, 1.93 ± 0.02, 1.71 ± 0.02
R = methoxy, 1.94 ± 0.02, 1.72 ± 0.02
R = tert-butyl, 1.96 ± 0.02, 1.59 ± 0.02
R = cyclopropyl, 1.96 ± 0.02, 1.54 ± 0.02
R = fluoromethyl, 1.96 ± 0.02, 1.28 ± 0.02
R = H, 1.97 ± 0.01, 1.54 ± 0.01
R = isopropyl, 1.98 ± 0.02, 1.59 ± 0.02
R = ethyl, 2.01 ± 0.02, 1.62 ± 0.02
R = allyl, 2.02 ± 0.02, 1.59 ± 0.02
R = cyanomethyl, 2.03 ± 0.02, 1.60 ± 0.02
R = methyl, 2.04 ± 0.02, 1.77 ± 0.02
R = propargyl, 2.05 ± 0.02, 1.67 ± 0.02
R = amino, 2.08 ± 0.02, 1.74 ± 0.02
R = hydroxy, 2.09 ± 0.02, 1.84 ± 0.02
R = hydroxymethyl, 2.12 ± 0.02, 1.54 ± 0.02